Easiest reactions found, calculated (gas phase, electronic energies; reactants and products apart; closed-shell steps only; from a machine-learned potential, ±3 kJ/mol)

C=C/C=C/C(O)SCC

| product | barrier (kJ/mol) | reaction energy (kJ/mol) |
|---|---|---|
| C=CC/C=C/O.CC=S | 181 | +101 |
| CCS[C@@H](O)[C@@H]1C=CC1 | 197 | +39 |
| C=CC[C@@H]1O[C@H]1SCC | 317 | +61 |

---

CBSC(=O)NS

| product | barrier (kJ/mol) | reaction energy (kJ/mol) |
|---|---|---|
| C[BH-]1O/C(=[NH+]\S)S1 | 45 | -23 |
| CBS/C(O)=N\S | 192 | +48 |
| CBS.O=C=NS | 221 | +72 |
| CBS.O=C=[NH+][S-] | 225 | +204 |

---

NC1=C(O)CO1.O=C=CC=S

| product | barrier (kJ/mol) | reaction energy (kJ/mol) |
|---|---|---|
| [NH2+]=C1OC[C@@]1(O)[C@@H]([S-])C=C=O | -14 | -92 |
| NC1=C(OC(=O)/C=C\S)CO1 | -11 | -154 |
| N[C@@]1([C@H](S)C=C=O)OCC1=O | 26 | -155 |
| [NH2+]=C1OCC1([O-])O/C=C/C=S | 86 | -36 |
| N=C1OCC1=O.O=C/C=C\S | 95 | -102 |

---

O=C(S)N1CCC=C1Cl

| product | barrier (kJ/mol) | reaction energy (kJ/mol) |
|---|---|---|
| OC(=S)N1CCC=C1Cl | 114 | +4 |
| ClC1=CCCN1.O=C=S | 134 | -10 |
| ClC1=NCCC1.O=C=S | 157 | -50 |
| ClC1=NCC=C1.O=CS | 280 | +85 |

---

CS(=O)(=O)C=C=CCC(=O)O

| product | barrier (kJ/mol) | reaction energy (kJ/mol) |
|---|---|---|
| CS(=O)(O)=C=C=CCC(=O)O | 247 | +189 |
| CS(=O)(=O)/C=C\C=C/C(=O)O | 287 | -56 |
| CS(=O)(=O)/C=C\C=C\C(=O)O | 290 | -58 |
| CS(=O)(O)=CC1=CC1C(=O)O | 296 | +202 |
| C=S1(=O)C=CC(CC(=O)O)O1 | 430 | +94 |

---

C[C@@H]1C[C@H](Cl)[C@H](N)[C@]1(C)Br

| product | barrier (kJ/mol) | reaction energy (kJ/mol) |
|---|---|---|
| Br.C=C1[C@H](C)C[C@H](Cl)[C@@H]1N | 188 | +68 |
| C[C@@H]1C=C[C@H](N)[C@]1(C)Br.Cl | 211 | +53 |
| C[C@H](CCCl)[C@@](C)(Br)C=N | 383 | +42 |
| C[C@H](C[C@H](Cl)C=N)[C@@H](C)Br | 387 | +36 |
| C[C@@H]1C[C@@](N)(Cl)C[C@]1(C)Br | 515 | -36 |

---

Cl[C@@H]1CC2=N[C@@H](C1)OC2

| product | barrier (kJ/mol) | reaction energy (kJ/mol) |
|---|---|---|
| C=C1COC=N1.C=CCl | 113 | -55 |
| Cl[C@H]1CC=N[C@]2(CO2)C1 | 144 | -122 |
| N=C1COC=CC(Cl)C1 | 172 | -138 |
| Cl[C@@H]1C=C2CO[C@H](C1)N2 | 199 | -45 |
| C1=CC2N=C(C1)CO2.Cl | 242 | +70 |
| C1=CC2=NC(C1)OC2.Cl | 267 | +104 |

---

C[BH2-][S+]=C=NCS(C)(=O)=O

| product | barrier (kJ/mol) | reaction energy (kJ/mol) |
|---|---|---|
| C=S(=O)(O)CN=C=[S+][BH2-]C | 274 | +195 |